Lowest calculated barriers found (gas phase, no zero-point energy; products apart; ±0.4 kcal/mol)

Reactions of O=CCCCS

| product | barrier (kcal/mol) | reaction energy (kcal/mol) |
|---|---|---|
| OC1CCCS1 | 41.5 | -9.9 |
| O/C=C/CCS | 70.3 | 9.3 |
| C=CCC=O.S | 74.3 | 22.5 |
| CCCSC=O | 75.7 | -7.2 |
| C=S.CCC=O | 82.6 | 26.7 |